Calculated start, saddle point and product (gas phase, electronic energies; ±0.6 kcal/mol)

COC(=O)CC(=[NH2+])O → C/[O+]=C(\O)CC(=N)O

16
reactant, positions in Å
C -0.476 -0.714 -0.339
C 0.533 0.100 0.448
O 0.427 1.303 0.616
O 1.487 -0.644 0.916
C 2.505 0.039 1.703
C -1.524 0.133 -1.003
N -2.382 -0.410 -1.822
O -1.614 1.384 -0.776
H 0.043 -1.319 -1.083
H -0.968 -1.407 0.346
H -0.842 1.638 -0.158
H 3.175 -0.745 2.027
H 2.033 0.532 2.547
H 3.014 0.761 1.075
H -2.353 -1.393 -2.034
H -3.091 0.165 -2.254

16
transition state, 58 kcal/mol above the reactant
C -0.468 -0.906 -0.354
C 0.483 -0.011 0.389
O 0.327 1.238 0.489
O 1.471 -0.590 0.936
C 2.430 0.226 1.695
C -1.542 -0.153 -1.074
N -2.444 -0.507 -1.906
O -1.686 1.143 -0.881
H 0.110 -1.525 -1.041
H -0.915 -1.584 0.376
H -0.525 1.503 -0.033
H 3.155 -0.488 2.057
H 1.902 0.715 2.506
H 2.875 0.950 1.021
H -2.603 -1.440 -2.257
H -2.603 0.848 -1.714

16
product, 28 kcal/mol relative to the reactant
C -0.706 -0.913 -0.133
C 0.382 -0.043 0.409
O 0.276 1.222 0.515
O 1.437 -0.621 0.801
C 2.517 0.183 1.394
C -1.629 -0.217 -1.107
N -2.098 -0.617 -2.195
O -1.970 1.019 -0.624
H -0.258 -1.799 -0.573
H -1.293 -1.232 0.736
H -0.607 1.504 0.145
H 3.259 -0.547 1.680
H 2.121 0.717 2.250
H 2.890 0.864 0.637
H -1.788 -1.542 -2.467
H -2.566 1.440 -1.259

Changing bonds at start, saddle and product (Å; atoms numbered as listed): N7–H16 1.01, 1.38, 2.31; O8–H11 1.02, 1.48, 1.64; O3–H11 1.52, 1.03, 1.00; O8–H16 2.42, 1.27, 0.97


CCCSC1(N)CP1 → CCCSC(=N)CP

20
reactant, positions in Å
C 1.612 0.415 2.890
C 1.520 -0.430 1.628
C 0.542 0.170 0.628
S 0.492 -0.852 -0.861
C -0.844 -0.087 -1.746
N -0.509 1.149 -2.401
C -1.708 -1.012 -2.520
P -2.603 -0.282 -1.055
H 2.308 -0.021 3.605
H 1.956 1.424 2.659
H 0.640 0.497 3.375
H 1.198 -1.443 1.875
H 2.504 -0.516 1.163
H -0.464 0.211 1.050
H 0.851 1.184 0.369
H -0.312 1.871 -1.720
H -1.285 1.476 -2.965
H -2.033 -0.658 -3.491
H -1.481 -2.066 -2.475
H -2.308 -1.351 -0.180

20
transition state, 28 kcal/mol above the reactant
C 2.139 0.587 2.587
C 1.827 -0.358 1.435
C 0.829 0.271 0.471
S 0.331 -0.972 -0.749
C -0.960 -0.230 -1.590
N -1.213 1.059 -1.506
C -1.812 -1.092 -2.410
P -3.611 -0.785 -1.817
H 2.875 0.149 3.257
H 2.536 1.535 2.223
H 1.241 0.798 3.167
H 1.414 -1.290 1.821
H 2.739 -0.612 0.895
H -0.068 0.590 1.003
H 1.280 1.127 -0.032
H -0.686 1.670 -0.909
H -2.190 1.274 -1.749
H -1.802 -0.748 -3.442
H -1.477 -2.126 -2.354
H -3.317 -1.165 -0.474

20
product, -9 kcal/mol relative to the reactant
C 2.767 0.656 2.235
C 2.124 -0.356 1.299
C 0.885 0.226 0.629
S 0.184 -0.988 -0.504
C -1.225 -0.129 -1.142
N -1.636 1.031 -0.827
C -1.923 -0.947 -2.202
P -3.765 -0.789 -2.312
H 3.641 0.235 2.727
H 3.085 1.544 1.688
H 2.066 0.973 3.008
H 1.843 -1.254 1.852
H 2.836 -0.666 0.534
H 0.138 0.485 1.381
H 1.147 1.125 0.068
H -1.048 1.475 -0.129
H -3.813 0.619 -2.298
H -1.518 -0.658 -3.175
H -1.684 -2.004 -2.076
H -4.028 -0.898 -0.929

Changing bonds at start, saddle and product (Å; atoms numbered as listed): C5–P8 1.90, 2.72, 2.87; N6–H17 1.01, 1.03, 2.66; P8–H17 2.91, 2.50, 1.41


CC1(N)NC=C1N → C/C(N)=C(/N)C=N (ring opening)

16
reactant, positions in Å
C -1.090 -0.459 1.169
C 0.185 -0.023 0.479
N 0.804 1.046 1.207
N 1.079 -1.210 0.126
C 0.798 -0.886 -1.265
C 0.087 0.223 -1.011
N -0.357 1.350 -1.684
H -1.581 -1.245 0.597
H -1.768 0.385 1.274
H -0.867 -0.837 2.169
H 1.675 1.301 0.757
H 1.027 0.746 2.148
H 0.656 -2.090 0.411
H 1.186 -1.396 -2.131
H -0.492 1.215 -2.672
H -1.166 1.775 -1.261

16
transition state, 18 kcal/mol above the reactant
C -1.016 -0.528 1.348
C 0.038 0.176 0.545
N 0.643 1.190 1.189
N 1.029 -1.517 -0.062
C 0.506 -1.019 -1.224
C 0.012 0.214 -0.919
N -0.008 1.431 -1.647
H -1.446 -1.341 0.772
H -1.806 0.182 1.606
H -0.597 -0.926 2.273
H 1.329 1.729 0.692
H 0.650 1.228 2.191
H 0.843 -2.518 0.052
H 0.508 -1.541 -2.177
H 0.432 1.333 -2.549
H -0.937 1.805 -1.776

16
product, -19 kcal/mol relative to the reactant
C -0.645 -0.496 1.678
C -0.147 0.449 0.637
N -0.185 1.788 0.989
N 0.317 -2.320 -0.496
C 0.306 -1.229 -1.171
C 0.243 0.116 -0.620
N 0.618 1.197 -1.484
H -0.874 -1.466 1.254
H -1.529 -0.074 2.159
H 0.118 -0.645 2.444
H 0.433 2.368 0.440
H -0.142 1.966 1.978
H 0.349 -3.111 -1.132
H 0.374 -1.239 -2.264
H 1.130 0.874 -2.292
H -0.187 1.717 -1.809

Changing bonds at start, saddle and product (Å; atoms numbered as listed): C2–N4 1.53, 2.05, 3.03